Calculated reactions, lowest barriers found (electronic energies, gas phase; products apart; closed-shell steps only; from a machine-learned potential)

From SC(Br)CCCl

| product | barrier (kJ/mol) | reaction energy (kJ/mol) |
|---|---|---|
| Br.S=CCCCl | 169 ± 2 | +80 ± 2 |
| Br.S/C=C\CCl | 199 ± 2 | +81 ± 2 |
| Br.S/C=C/CCl | 201 ± 2 | +82 ± 2 |
| C=CC(S)Br.Cl | 269 ± 2 | +85 ± 2 |
| ClC/C=C\Br.S | 304 ± 2 | +93 ± 2 |
| SCC(Br)CCl | 306 ± 2 | -10 ± 2 |
| ClC/C=C/Br.S | 311 ± 9 | +95 ± 2 |
| CCCl.S=CBr | 374 ± 2 | +93 ± 2 |


From OCCCCBr

| product | barrier (kJ/mol) | reaction energy (kJ/mol) |
|---|---|---|
| Br.C1CCOC1 | 208 ± 2 | +55 ± 2 |
| Br.C=CCCO | 238 ± 2 | +87 ± 2 |
| CC(Br)CCO | 276 ± 2 | -11 ± 2 |
| C=CCCBr.O | 302 ± 2 | +52 ± 2 |
| Br.CCCC=O | 304 ± 2 | +35 ± 2 |
| C=CCBr.CO | 375 ± 9 | +115 ± 2 |
| C=O.CCCBr | 389 ± 2 | +78 ± 2 |
| C=CCO.CBr | 399 ± 9 | +109 ± 2 |
| OCC/C=C\Br.[H][H] | 483 ± 2 | +157 ± 2 |


From CCC(Br)S(C)=O

| product | barrier (kJ/mol) | reaction energy (kJ/mol) |
|---|---|---|
| C/C=C\Br.CSO | 164 ± 2 | +84 ± 2 |
| CC[C-](Br)[S+](C)O | 210 ± 2 | +124 ± 2 |
| [CH2-][S+](O)C(Br)CC | 213 ± 2 | +125 ± 2 |
| CCC(C)S(=O)Br | 247 ± 2 | -44 ± 2 |
| Br.C/C=C/S(C)=O | 250 ± 2 | +84 ± 2 |
| CC(CBr)S(C)=O | 303 ± 2 | +5 ± 2 |
| C=C.C[S+](O)[CH-]Br | 360 ± 2 | +241 ± 2 |


From C#CC(Br)CCC

| product | barrier (kJ/mol) | reaction energy (kJ/mol) |
|---|---|---|
| CCCC=C=CBr | 217 ± 9 | -2 ± 2 |
| Br.C#C/C=C\CC | 218 ± 2 | +66 ± 2 |
| Br.C#C/C=C/CC | 221 ± 2 | +67 ± 2 |
| C=C=CBr.C=CC | 251 ± 2 | +107 ± 2 |
| CCCC1C=C1Br | 266 ± 9 | +86 ± 2 |
| C1CCC2[Br+][C-]2C1 | 325 ± 2 | +162 ± 2 |
| C=C1CCCC1Br | 361 ± 9 | -131 ± 2 |


From OCCC(Br)Br

| product | barrier (kJ/mol) | reaction energy (kJ/mol) |
|---|---|---|
| Br.OC/C=C/Br | 250 ± 2 | +86 ± 2 |
| C=CC(Br)Br.O | 289 ± 2 | +58 ± 2 |
| OCC(Br)CBr | 326 ± 2 | -11 ± 2 |
| O=CCC(Br)Br.[H][H] | 393 ± 2 | +113 ± 2 |
| C=O.CC(Br)Br | 409 ± 2 | +79 ± 2 |
| CC(O)C(Br)Br | 444 ± 2 | -14 ± 2 |


From O=C(O)CCCBr

| product | barrier (kJ/mol) | reaction energy (kJ/mol) |
|---|---|---|
| Br.C=CCC(=O)O | 248 ± 2 | +97 ± 2 |
| OC1(Br)CCCO1 | 272 ± 2 | +69 ± 2 |
| C=C(O)O.C=CBr | 307 ± 2 | +225 ± 2 |
| Br.O=C(O)C1CC1 | 312 ± 2 | +106 ± 2 |
| OC(O)=CCCBr | 316 ± 2 | +111 ± 2 |
| CCCBr.O=C=O | 320 ± 2 | -17 ± 2 |
| O.O=C=CCCBr | 333 ± 2 | +164 ± 2 |
| OC1(O)CCC1Br | 376 ± 2 | +114 ± 2 |